Calculated reactions, lowest barriers found (electronic energies, gas phase; closed-shell steps only; machine-learned potential)

{
 "reactant": "C/C=C1/CC(Cl)=CO1",
 "reactions_kcal_mol": [
  {
   "product": "C/C=C1/CC1(Cl)C=O",
   "barrier": 68.4,
   "reaction_energy": 19.4,
   "error": 0.6,
   "type": "[1,3] shift of a group"
  },
  {
   "product": "C/C=C1/C=CC(Cl)O1",
   "barrier": 75.0,
   "reaction_energy": -7.8,
   "error": 2.1
  },
  {
   "product": "C=C[C@@]12C[C@]1(Cl)CO2",
   "barrier": 77.3,
   "reaction_energy": 34.7,
   "error": 0.7
  },
  {
   "product": "C/C=C\\C=C(\\Cl)C=O",
   "barrier": 80.1,
   "reaction_energy": -0.2,
   "error": 0.6
  }
 ]
}